Retro-[4+2] cycloaddition: 6 computed examples (electronic energies, gas phase; products apart; closed-shell steps only; ±0.03 eV)

barrier, reaction energy in eV
- CC1=NCCC(C)S1 → C=CC.C=NC(C)=S: 2.44, 1.96
- C[C@H]1CC2=C[C@]2(S)O1 → C=C1C=C1S.CC=O: 1.19, 0.40
- CC1(C)CC=C=C(O)C1=N → C=CC#CO.CC(C)=C=N: 3.40, 1.84
- CN1C=CNCO1 → C/N=C/C=N.C=O: 0.65, -0.47
- NC1=CCCSS1 → C=CC(N)=S.C=S: 1.75, 1.47
- C[C@H]1[C@H]([SiH3])C=CO[C@H]1F → C/C=C\F.O=C/C=C/[SiH3]: 2.70, 1.48